Reactions found by calculation (electronic energies, gas phase; products apart; closed-shell steps only)

C/C(=C(\CCCl)[CH2:3][SiH2]N)[S:2][CH3:1] → CC(/C(CCCl)=[CH:3]/[SiH2]N)=[S:2].[CH4:1] (loss of methane): broken C1–S2, C3–H4; formed C1–H4; barrier 71 ± 1 kcal/mol, ΔE = +15 ± 1 kcal/mol

CS/[C:1](C)=[C:2](/CCCl)C[SiH2][NH2:3] → CS[C@:1]1(C)[C@H:2](CCCl)C[SiH2][NH:3]1 (rearrangement): broken N3–H4; formed C1–N3, C2–H4; barrier 75 ± 1 kcal/mol, ΔE = -7 ± 1 kcal/mol

CC/C([CH3:1])=[N:2]\NC → CCC(=[CH2:1])[NH:2]NC ([1,3] hydrogen shift): broken C1–H3; formed N2–H3; barrier 67 ± 1 kcal/mol, ΔE = +11 ± 1 kcal/mol

C/C(=N/[NH:3]C)[CH2:2][CH3:1] → CC(/N=[N:3]/C)=[CH2:2].[CH4:1] (loss of methane): broken C1–C2, N3–H4; formed C1–H4; barrier 70 ± 1 kcal/mol, ΔE = +18 ± 1 kcal/mol

C/C(=N/[NH:2][CH3:3])[CH2:1]C → C/C(N=[NH:2])=[CH:1]/C.[CH4:3] (loss of methane): broken C1–H4, N2–C3; formed C3–H4; barrier 78 ± 1 kcal/mol, ΔE = +16 ± 1 kcal/mol

C/C=C\CC(=[CH2:1])[NH:2]N → C/C=C\C/C([CH3:1])=[N:2]\N ([1,3] hydrogen shift): broken N2–H3; formed C1–H3; barrier 58 ± 1 kcal/mol, ΔE = -10 ± 1 kcal/mol

C/[CH:3]=[CH:2]\CC(=[CH2:1])[NH:4][NH2:5] → C[C@@H:3]1[CH2:1]C(=[NH:4])C[C@H:2]1[NH2:5] (rearrangement): broken N4–N5; formed C1–C3, C2–N5; barrier 83 ± 2 kcal/mol, ΔE = -43 ± 1 kcal/mol

F[C@H:2](N=[O:1])[C@@H:3]1C[NH:4]1 → C1[CH:3]=[N:4]1.F/[CH:2]=N/[OH:1] (fragmentation): broken C2–C3, N4–H5; formed O1–H5; barrier 44 ± 1 kcal/mol, ΔE = +19 ± 1 kcal/mol

O=N[C@@H](F)[C@@H:1]1[CH2:2][NH:3]1 → O=NC(F)/[CH:1]=[N:3]/[CH3:2] (rearrangement): broken C1–C2, N3–H4; formed C2–H4; barrier 68 ± 1 kcal/mol, ΔE = -9 ± 1 kcal/mol

S=[C:1]=[C:2]1OC=C[SiH2:3]O1 → S=[CH:1][C@:2]12OC=C[Si@H:3]1O2 (rearrangement): broken Si3–H4; formed C1–H4, C2–Si3; barrier 46 ± 1 kcal/mol, ΔE = +3 ± 1 kcal/mol

S=[C:1]=[C:2]1O[SiH2]C=[CH:4][O:3]1 → C1=[CH:4][C:2](=[O:3])O[SiH2]1.[S+]#[C-:1] (fragmentation): broken C1–C2, O3–C4; formed C2–C4; barrier 51 ± 2 kcal/mol, ΔE = -6 ± 1 kcal/mol

S=[C:1]=[C:2]1O[SiH2][CH:4]=C[O:3]1 → [S-][C:1]1=[C:2]=[O+][SiH2][CH:4]1C=[O:3] ([2,3] sigmatropic shift): broken C2–O3; formed C1–C4; barrier 57 ± 1 kcal/mol, ΔE = +29 ± 1 kcal/mol

S=C=[C:1]1OC=C[SiH2:2]O1 → [S+]#C[CH:1]1OC=C[SiH-:2]O1 (hydrogen shift): broken Si2–H3; formed C1–H3; barrier 58 ± 2 kcal/mol, ΔE = +36 ± 2 kcal/mol

S=[C:1]=C1O[CH:2]=C[SiH2:3][O:4]1 → S=[C:1]1C(=[O:4])O[CH:2]1C=[SiH2:3] ([3,3] sigmatropic shift): broken Si3–O4; formed C1–C2; barrier 65 ± 1 kcal/mol, ΔE = +30 ± 1 kcal/mol

S=C=[C:1]1OC=C[SiH2:2][O:3]1 → S=C=[C:1]1OC=C[SiH:2]1[OH:3] (rearrangement): broken C1–O3, Si2–H4; formed C1–Si2, O3–H4; barrier 82 ± 2 kcal/mol, ΔE = -27 ± 1 kcal/mol

C[C:1]1(C)[CH2:2][C:3](=O)[C:4]1(C)S → C[C:1](C)=[CH2:2].C[C:4](S)=[C:3]=O (retro-[2+2] cycloaddition): broken C1–C4, C2–C3; barrier 48 ± 1 kcal/mol, ΔE = +28 ± 1 kcal/mol

C[C:1]1(C)[CH2:2][C:3](=O)[C:4]1(C)S → C[C:1](C)=[C:4](C)S.O=[C:3]=[CH2:2] (retro-[2+2] cycloaddition): broken C1–C2, C3–C4; barrier 49 ± 1 kcal/mol, ΔE = +25 ± 1 kcal/mol

C[C:1]1([CH3:2])CC(=[O:3])[C:4]1(C)S → C[C:1](C/C([OH:3])=[C:4](\C)S)=[CH2:2] (rearrangement): broken C1–C4, C2–H5; formed O3–H5; barrier 49 ± 1 kcal/mol, ΔE = +6 ± 1 kcal/mol

CC1(C)C(C)([SH:3])[C:2](=O)[CH2:1]1 → CC(C)(C1(C)[C:2](=O)[S:3]1)[CH3:1] (rearrangement): broken C1–C2, S3–H4; formed C1–H4, C2–S3; barrier 60 ± 1 kcal/mol, ΔE = -2 ± 1 kcal/mol

C[C:1]1(C)CC(=O)[C:2]1(C)[SH:3] → C[CH:1](C)CC(=O)[C:2](C)=[S:3] (rearrangement): broken C1–C2, S3–H4; formed C1–H4; barrier 66 ± 1 kcal/mol, ΔE = -3 ± 1 kcal/mol